Loss of propene: 7 computed examples (electronic energies, gas phase; closed-shell steps only; ±0.6 kcal/mol)

(barrier; kcal/mol)
CCCN/C(C)=C\F → C=CC.CC(=N)CF: 57.6
C#CC(C)(F)C(C)C → C=C=C(C)F.C=CC: 62.4
C/C=C(\C)N(C)C(C)C → C=CC.CC/C(C)=N/C: 52.8
CCCN/C(C)=C\F → C/C(N)=C/F.C=CC: 82.8
C/C(N)=C(/C)NC(C)C → C/C(N)=C(/C)N.C=CC: 73.1
C/C(N)=C(/C)NC(C)C → C=CC.CC(=N)C(C)N: 53.6
C=CCC1(N)CCOC1 → C=CC.NC1=CCOC1: 63.6